Computed reactant, transition state and product (electronic energies, gas phase; ±0.02 eV)

C=CC(P)/C(C)=N\C(=C)N=O → C[C@@]12N=C(N=O)CC[C@@H]1[C@H]2P

Reactant (Å):
C 0.70 -2.66 0.66
C 0.71 -1.77 -0.33
C 0.61 -0.29 -0.10
P 2.12 0.63 -0.71
C -0.63 0.31 -0.74
C -0.96 -0.10 -2.15
N -1.42 1.14 -0.17
C -1.22 1.61 1.12
C -0.23 2.39 1.57
N -2.40 1.35 1.95
O -2.17 1.39 3.14
H 0.59 -2.36 1.69
H 0.80 -3.72 0.46
H 0.83 -2.10 -1.35
H 0.57 -0.09 0.97
H 3.06 -0.23 -0.10
H 2.22 -0.01 -1.97
H -1.78 0.50 -2.52
H -0.09 0.01 -2.80
H -1.24 -1.16 -2.17
H -0.29 2.79 2.57
H 0.60 2.67 0.93

Transition state (Å), 1.37 eV above it:
C 0.54 -0.93 1.73
C 0.72 -1.04 0.36
C 1.08 0.16 -0.44
P 2.38 -0.18 -1.74
C -0.27 0.62 -1.02
C -0.33 0.91 -2.49
N -1.42 0.69 -0.40
C -1.65 0.50 0.92
C -0.69 0.53 1.94
N -2.99 0.10 1.16
O -3.17 -0.44 2.25
H 1.30 -0.38 2.28
H 0.13 -1.78 2.27
H 0.22 -1.83 -0.19
H 1.51 0.93 0.20
H 3.24 -0.86 -0.85
H 1.80 -1.38 -2.22
H -1.33 1.21 -2.75
H 0.37 1.71 -2.74
H -0.05 0.05 -3.09
H -1.07 0.39 2.94
H 0.06 1.30 1.83

Product (Å), at -0.76 eV:
C 0.01 -1.10 1.35
C 0.49 -0.87 -0.06
C 1.17 0.41 -0.45
P 2.54 0.55 -1.66
C -0.26 0.13 -0.90
C -0.58 -0.14 -2.34
N -1.29 0.92 -0.27
C -1.38 0.93 1.00
C -0.54 0.18 1.98
N -2.46 1.80 1.47
O -2.53 1.86 2.68
H 0.81 -1.50 1.97
H -0.78 -1.85 1.33
H 0.81 -1.76 -0.59
H 1.24 1.17 0.32
H 3.56 0.17 -0.77
H 2.44 -0.75 -2.21
H -1.52 -0.68 -2.41
H -0.68 0.79 -2.89
H 0.20 -0.74 -2.81
H -1.13 -0.03 2.87
H 0.28 0.82 2.32

Bond lengths, start to saddle to product (Å; atoms in order): C1–C9 5.22, 1.93, 1.53; C2–C5 2.51, 2.37, 1.51


CN(O)CCSC[SiH3] → C=NCCSC[SiH3].O (loss of water)

Reactant (Å):
C -0.88 -1.93 2.86
N -0.94 -0.78 1.96
O -2.01 -1.08 1.03
C 0.27 -0.70 1.16
C 0.25 0.54 0.29
S 1.84 0.70 -0.56
C 1.39 1.93 -1.81
Si 0.52 1.12 -3.26
H -1.81 -2.01 3.40
H -0.06 -1.76 3.56
H -0.70 -2.86 2.31
H -2.64 -0.38 1.20
H 0.38 -1.59 0.53
H 1.11 -0.65 1.85
H -0.55 0.46 -0.45
H 0.08 1.43 0.90
H 0.80 2.73 -1.34
H 2.32 2.39 -2.14
H 0.04 2.14 -4.22
H 1.48 0.24 -3.94
H -0.63 0.33 -2.79

Transition state (Å), 2.58 eV above it:
C -0.91 -1.91 2.82
N -0.78 -0.70 2.19
O -1.97 -1.37 0.74
C 0.40 -0.57 1.36
C 0.25 0.52 0.33
S 1.86 0.83 -0.44
C 1.35 2.02 -1.71
Si 0.62 1.15 -3.21
H -1.47 -1.87 3.74
H -0.07 -2.60 2.77
H -1.71 -2.17 1.85
H -2.82 -0.92 0.84
H 0.69 -1.52 0.91
H 1.19 -0.30 2.08
H -0.47 0.20 -0.42
H -0.11 1.43 0.80
H 0.67 2.75 -1.27
H 2.25 2.56 -2.00
H 0.10 2.14 -4.18
H 1.68 0.35 -3.86
H -0.48 0.26 -2.80

Product (Å), at -1.20 eV:
C -0.69 -2.17 2.61
N -0.67 -0.98 2.17
O -2.52 1.15 1.48
C 0.57 -0.49 1.60
C 0.32 -0.03 0.17
S 1.88 0.57 -0.52
C 1.28 1.50 -1.95
Si 0.62 0.40 -3.32
H -1.60 -2.56 3.04
H 0.19 -2.82 2.58
H -2.04 0.40 1.87
H -2.89 1.63 2.22
H 1.36 -1.26 1.62
H 0.91 0.36 2.19
H -0.07 -0.85 -0.43
H -0.41 0.79 0.17
H 0.54 2.24 -1.62
H 2.14 2.05 -2.32
H 0.15 1.23 -4.45
H 1.69 -0.50 -3.79
H -0.51 -0.41 -2.83

Changing bonds at start, saddle and product (Å; atoms numbered as listed): C1–H11 1.10, 1.28, 3.00; N2–O3 1.44, 1.99, 2.90; O3–H11 2.55, 1.39, 0.97


C=C1SCCSC1=C → C1CSC2=C(CC2)S1 (ring closure (ring of 4))

Reactant (Å):
C 1.61 1.35 1.07
C 0.83 0.38 0.60
S 1.56 -1.02 -0.19
C 0.19 -1.60 -1.23
C -0.56 -0.44 -1.86
S -1.65 0.38 -0.68
C -0.64 0.39 0.77
C -1.21 0.46 1.98
H 1.17 2.18 1.61
H 2.68 1.33 0.94
H -0.49 -2.22 -0.65
H 0.67 -2.21 -1.99
H -1.23 -0.80 -2.64
H 0.13 0.27 -2.30
H -2.29 0.47 2.09
H -0.60 0.53 2.86

Transition state (Å), 1.63 eV above it:
C 1.30 1.10 1.52
C 0.76 0.23 0.52
S 1.69 -0.80 -0.54
C 0.32 -1.59 -1.40
C -0.71 -0.59 -1.91
S -1.82 -0.01 -0.60
C -0.60 0.38 0.60
C -0.86 0.95 1.88
H 1.11 2.16 1.43
H 2.18 0.82 2.09
H -0.16 -2.33 -0.76
H 0.78 -2.11 -2.25
H -1.38 -1.06 -2.63
H -0.22 0.26 -2.39
H -1.65 1.68 2.03
H -0.58 0.38 2.76

Product (Å), at 0.06 eV:
C 1.01 1.00 1.72
C 0.74 0.21 0.46
S 1.74 -0.61 -0.69
C 0.40 -1.54 -1.50
C -0.81 -0.69 -1.89
S -1.87 -0.23 -0.49
C -0.60 0.33 0.55
C -0.55 1.14 1.83
H 1.53 1.94 1.59
H 1.47 0.43 2.53
H 0.10 -2.36 -0.85
H 0.86 -1.96 -2.40
H -1.45 -1.25 -2.55
H -0.48 0.22 -2.40
H -0.93 2.16 1.75
H -0.99 0.66 2.70

Changing bonds at start, saddle and product (Å; atoms numbered as listed): C1–C8 3.09, 2.19, 1.57